Computed reactions, easiest found (electronic energies, gas phase; products apart)

**CC(N)=C=CC(C)(O)CN**

| product | barrier (kJ/mol) | reaction energy (kJ/mol) |
|---|---|---|
| C#CC(C)N.CC(=O)CN | 215 ± 3 | 83 ± 3 |
| CC(=N)/C=C/C(C)(O)CN | 226 ± 3 | -75 ± 3 |
| C=C(C=C=C(C)N)CN.O | 291 ± 3 | 66 ± 3 |
| CC(N)=C=C/C(C)=C\N.O | 331 ± 3 | 38 ± 3 |
| C=C=C(C)N.CC(=O)CN | 351 ± 3 | 65 ± 3 |
| C.CC(N)=C=CC(=O)CN | 381 ± 3 | 40 ± 3 |
| CC(=O)C=C=C(C)N.CN | 384 ± 3 | 53 ± 3 |

**CC(=C=S)/C(=C/N)CBr**

| product | barrier (kJ/mol) | reaction energy (kJ/mol) |
|---|---|---|
| CC1=C(CBr)C(N)C1=S | 98 ± 3 | 2 ± 3 |
| CC1=C(S)C1(C=N)CBr | 223 ± 3 | 112 ± 3 |
| NC/C(CBr)=C1\CC1=S | 289 ± 9 | 125 ± 3 |